Computed reactions, easiest found (electronic energies, gas phase; products apart; machine-learned potential)

**CC1(N=S)CO1**

| product | barrier (kcal/mol) | reaction energy (kcal/mol) | kind |
|---|---|---|---|
| C=O.CC#[N+][S-] | 19.1 ± 2.1 | -8.0 ± 2.0 | retro-[2+1] cycloaddition |

**C[C@]12S[C@H](OC1=O)C2=O**

| product | barrier (kcal/mol) | reaction energy (kcal/mol) | kind |
|---|---|---|---|
| CC1(C(=O)C=O)SC1=O | 28.9 ± 0.7 | +12.5 ± 0.6 |  |
| CC(=C=O)C(=O)OC=S | 38.0 ± 2.1 | -0.2 ± 0.6 |  |
| CC(=S)C(=O)OC=C=O | 46.3 ± 0.6 | +19.8 ± 0.7 |  |
| O=C1O[C@H]2SC[C@@H]1C2=O | 80.3 ± 2.2 | -15.4 ± 0.6 |  |
| C[C@@]12S[C@]1(O)[C]OC2=O | 83.6 ± 0.6 | +44.9 ± 0.6 |  |